Calculated reactions, lowest barriers found (gas phase, electronic energies; products apart; closed-shell steps only)

# F[C@H]1BO[C@H]1OCCl

| product | barrier (kcal/mol) | reaction energy (kcal/mol) |
|---|---|---|
| O=CC(F)BOCCl | 31.6 ± 0.6 | -13.5 ± 0.6 |
| B=O.F/C=C\OCCl | 34.8 ± 0.6 | +5.3 ± 0.6 |
| FC1[BH2-]O/C1=[O+]/CCl | 59.5 ± 0.6 | +17.6 ± 0.6 |
| BC(F)C(=O)OCCl | 61.1 ± 0.6 | +14.3 ± 0.6 |

# CCSC(N)C[SiH3]

| product | barrier (kcal/mol) | reaction energy (kcal/mol) |
|---|---|---|
| C=CN.CCS[SiH3] | 46.0 ± 0.5 | +6.5 ± 0.5 |
| CCS.N=CC[SiH3] | 47.2 ± 0.5 | +17.7 ± 0.5 |
| CCS/C=C/[SiH3].N | 63.9 ± 0.5 | +13.9 ± 0.5 |
| C=C.NC(S)C[SiH3] | 77.6 ± 0.5 | +25.2 ± 0.5 |
| CCSC=N.C[SiH3] | 85.3 ± 2.1 | +12.6 ± 0.5 |

# CC(C)[C@]1(C)C(=O)CC[C@@H]1F

| product | barrier (kcal/mol) | reaction energy (kcal/mol) |
|---|---|---|
| C=CC.CC1=C(O)CCC1F | 59.1 ± 0.8 | +31.5 ± 0.8 |
| CC(C)C1(C)C=CCC1=O.F | 62.0 ± 0.8 | +12.5 ± 0.8 |
| CC(C)[C@]1(C)[C@]2(O)CC[C@@]21F | 93.9 ± 2.1 | +46.5 ± 0.8 |
| C=C(F)C(C)(C(C)=O)C(C)C | 96.3 ± 2.2 | +17.6 ± 0.8 |

# CC(C)(PF)C(F)S

| product | barrier (kcal/mol) | reaction energy (kcal/mol) |
|---|---|---|
| CC(C)(C=S)PF.F | 46.0 ± 0.6 | +10.3 ± 0.6 |
| CC(C)=C(F)S.FP | 55.8 ± 0.6 | +27.7 ± 0.6 |
| CC(C)(S)C(F)PF | 72.4 ± 0.6 | +3.1 ± 0.6 |
| CC(C)C(F)SPF | 74.1 ± 0.7 | -13.1 ± 0.6 |
| C[C@H](F)[C@](C)(S)PF | 79.7 ± 0.6 | -4.0 ± 0.6 |
| CC(C)PF.FC=S | 80.7 ± 0.6 | +20.7 ± 0.6 |
| CC(C)(PF)C(F)=S.[H][H] | 82.5 ± 0.6 | +27.2 ± 0.6 |